Easiest reactions found, calculated (gas phase, electronic energies; ±0.6 kcal/mol)

product, barrier, reaction energy (kcal/mol)

# CC(=S)[C@H]1[C@H](S)[C@H]2CN12
C/C(S)=C/[C@H](S)[C@H]1C=N1	36.2	1.4
CC(=S)[C@H]1SC[C@H]2CN21	68.2	-22.4
C/C([S-])=C1\C(S)C2C[NH+]12	70.0	20.7